Computed reactions, easiest found (gas phase, no zero-point energy; products apart, ions in contact; ±0.7 kcal/mol)

From CC[C@@H](CCN)[C@H](C)Br
* CC[C@H]1CC[NH2+][C@H]1C.[Br-], barrier 50 kcal/mol, energy change -9 kcal/mol  (loss of bromide)
* Br.C=CC(CC)CCN, barrier 50 kcal/mol, energy change 24 kcal/mol  (loss of hydrogen bromide)
* C=C[C@H](CC)[C@H](C)Br.N, barrier 73 kcal/mol, energy change 15 kcal/mol  (loss of ammonia)